Computed reactions, easiest found (electronic energies, gas phase; reactants and products apart; closed-shell steps only; machine-learned potential)

CCC1=CCNCC1(C)Br
- Br.CCC1=C(C)CNC=C1: Ea = 36.7 ± 0.7 kcal/mol; ΔE 16.2 ± 0.7 kcal/mol
- Br.C=C1CNCC=C1CC: Ea = 37.8 ± 0.7 kcal/mol; ΔE 21.6 ± 0.8 kcal/mol
- C.CCC1=C(Br)CNC=C1: Ea = 86.0 ± 0.7 kcal/mol; ΔE 16.6 ± 0.7 kcal/mol
- C=C[C@@H](CC)[C@@](C)(Br)C=N: Ea = 86.7 ± 0.7 kcal/mol; ΔE 15.7 ± 0.7 kcal/mol
- CC[C@@]12CCNC[C@]1(Br)C2: Ea = 87.5 ± 2.1 kcal/mol; ΔE 13.4 ± 0.7 kcal/mol
- C=NCC/C(CC)=C(\C)Br: Ea = 89.9 ± 2.1 kcal/mol; ΔE 20.4 ± 0.7 kcal/mol

C=C=CCC(O)CC
- C=CC=C.CCC=O: Ea = 44.7 ± 0.3 kcal/mol; ΔE 1.6 ± 0.3 kcal/mol
- CCC1CC=C(C)O1: Ea = 56.1 ± 0.3 kcal/mol; ΔE -28.0 ± 0.3 kcal/mol
- C=C1CCC(CC)O1: Ea = 63.6 ± 0.4 kcal/mol; ΔE -26.5 ± 0.3 kcal/mol
- C=C=CC/C=C/C.O: Ea = 72.7 ± 0.3 kcal/mol; ΔE 14.7 ± 0.3 kcal/mol
- C=C=CC.CCC=O: Ea = 90.5 ± 0.3 kcal/mol; ΔE 14.4 ± 0.3 kcal/mol
- C=C=CCC=O.CC: Ea = 91.0 ± 0.3 kcal/mol; ΔE 15.8 ± 0.3 kcal/mol

C=NCC(C)S.CC(F)CC=N
- C=NC[C@@H](C)S[C@H](N)C[C@@H](C)F: Ea = 30.7 ± 0.8 kcal/mol; ΔE -16.4 ± 0.8 kcal/mol
- CC(F)CCN.[C-]#[N+]CC(C)S: Ea = 57.6 ± 0.8 kcal/mol; ΔE 0.4 ± 0.8 kcal/mol

OC1(CCl)C=C1.SC1=NC1Br
- O[C@@]1(CCl)C[C@H]1N1C(=S)[C@@H]1Br: Ea = 21.5 ± 0.8 kcal/mol; ΔE -44.8 ± 0.8 kcal/mol
- O[C@@]1(CCl)C[C@H]1[C@@]1(S)N=C1Br: Ea = 27.4 ± 0.8 kcal/mol; ΔE -45.1 ± 0.8 kcal/mol

C=CC(F)C=S.O=C1C(F)N1O
- C=C[C@@H](F)CSON1C(=O)[C@@H]1F: Ea = 51.3 ± 0.8 kcal/mol; ΔE -7.8 ± 0.8 kcal/mol
- C=CC(F)CSC(=O)/C(F)=N/O: Ea = 54.4 ± 2.2 kcal/mol; ΔE -63.0 ± 0.8 kcal/mol

Nc1ccc(CO[P+](O)(O)O[B-](F)(F)F)cc1
- N=C1C=CC(CO[P+](O)(O)O[B-](F)(F)F)=CC1: Ea = 87.8 ± 1.2 kcal/mol; ΔE 29.9 ± 1.2 kcal/mol

C=C(C)/C(Cl)=C(/C)N
- CC(=N)C(Cl)=C(C)C: Ea = 28.8 ± 0.6 kcal/mol; ΔE -2.3 ± 0.6 kcal/mol

CC#COC1=CC(N)O1
- CC#COC(=O)/C=C/N: Ea = 2.8 ± 0.6 kcal/mol; ΔE -41.7 ± 0.6 kcal/mol

C=C=C(P)C(=C=N)CN
- C=C1[NH2+]CC([C-]=N)=C1P: Ea = 31.1 ± 0.6 kcal/mol; ΔE 20.9 ± 0.7 kcal/mol
- C=C1N[C]C(CN)=C1P: Ea = 32.4 ± 0.7 kcal/mol; ΔE -6.9 ± 0.6 kcal/mol
- CC1=C(P)C1(C#N)CN: Ea = 39.3 ± 0.6 kcal/mol; ΔE -13.5 ± 0.6 kcal/mol
- C=CC(=P)C(=C=N)CN: Ea = 44.4 ± 0.7 kcal/mol; ΔE -14.2 ± 0.6 kcal/mol
- CC1=C(C(=C=N)CN)P1: Ea = 58.1 ± 2.1 kcal/mol; ΔE -4.6 ± 0.6 kcal/mol

C=C(CF)[C-]1C2O[S+]12.CC(N)O[SiH3]
- C[C@@H](N)O[SiH2][C@](C)(CF)[C-]1C2O[S+]12: Ea = 46.2 ± 0.9 kcal/mol; ΔE -28.6 ± 0.9 kcal/mol

C=C(CC)N(CS)OC
- CC/C(C)=[N+](/C[S-])OC: Ea = 23.8 ± 0.6 kcal/mol; ΔE 13.8 ± 0.7 kcal/mol
- C=O.CC/C(C)=N/CS: Ea = 33.2 ± 0.7 kcal/mol; ΔE -26.8 ± 0.6 kcal/mol
- C=C(CC)[NH+](C[S-])OC: Ea = 34.4 ± 0.6 kcal/mol; ΔE 26.1 ± 0.6 kcal/mol
- C=C(CC)N(S)COC: Ea = 58.5 ± 0.8 kcal/mol; ΔE -23.4 ± 0.6 kcal/mol
- CCC1CSCN1OC: Ea = 62.6 ± 2.1 kcal/mol; ΔE -18.5 ± 0.6 kcal/mol

C=CC(=C)[SiH2]C(=O)F
- C=CC(=C)[SiH2]F.[C-]#[O+]: Ea = 17.9 ± 0.6 kcal/mol; ΔE -31.2 ± 0.6 kcal/mol
- O=C(F)[SiH2]C1=CCC1: Ea = 44.9 ± 0.7 kcal/mol; ΔE 8.7 ± 0.6 kcal/mol
- C=CC(=C)[SiH]=C=O.F: Ea = 56.2 ± 0.6 kcal/mol; ΔE 34.3 ± 0.6 kcal/mol
- C=C1C=CC(O)(F)[SiH2]1: Ea = 85.1 ± 0.6 kcal/mol; ΔE 4.5 ± 0.6 kcal/mol
- FC12CC=C(CO1)[SiH2]2: Ea = 85.3 ± 0.6 kcal/mol; ΔE 70.6 ± 0.6 kcal/mol